Hydrogen shift, calculated barrier and reaction energy (electronic energies, gas phase; closed-shell steps only)

(barrier, reaction energy; kcal/mol)
CN1B(O)CC1=O | C[NH+]1B(O)C=C1[O-] | 84 ± 1 | 26 ± 1
C/N=C1\NCC(O)N1C | C/N=C1\[N-]CC(O)[NH+]1C | 74 ± 1 | 33 ± 1
FC12CC=C1OCC2=S | FC12CCC1=[O+]C=C2[S-] | 61 ± 1 | 15 ± 2
CCC1ONCC(N)=C1C | CC[C@@H]1O[N-]CC(=[NH2+])[C@@H]1C | 61 ± 1 | 55 ± 2
CNCC1CC=CCN1 | CNCC1C=C[CH-]C[NH2+]1 | 68 ± 1 | 47 ± 1
CN1N[C@@H]2CO[C@H]1O2 | CN1[NH2+][C@@H]2[CH-]O[C@H]1O2 | 75 ± 1 | 70 ± 1